Isomers, calculated energies in kcal/mol (gas phase, no zero-point energy; best shapes found)

isomer,energy
CS[C@@]1(C)NCC[C@H]1O,0.0
C=C(SC)C(O)CCN,12.5 ± 0.6
CS[C@@]1(C)O[C@H]1CCN,21.5 ± 0.6
CS[C@@]1(C)O[C@@H]1CCN,21.7 ± 0.6
[CH2-]/[S+]=C(\C)C(O)CCN,44.8 ± 0.6

---

isomer,energy
CC(=O)c1cc(C(F)(F)F)no1,0.0
C=C(O)c1cc(C(F)(F)F)no1,9.6 ± 0.8
CC(=O)C=C=C(N=O)C(F)(F)F,58.8 ± 0.8

---

isomer,energy
CC/C(=N\C)C(C)Cl,0.0
CC/C(CCCl)=N\C,1.4 ± 0.6
CC/C(NC)=C(/C)Cl,4.9 ± 0.6
[CH2-]/[NH+]=C(\CC)C(C)Cl,29.0 ± 0.6

---

isomer,energy
N#CCc1cc(C(F)F)on1,0.0
N#CC1N/C1=C\C(=O)C(F)F,19.9 ± 0.8
N#CCC1=CC(=C(F)F)ON1,37.5 ± 0.8
FC(F)c1onc2c1N[C]C2,50.4 ± 0.8

---

isomer,energy
C=C1N=C(Cl)CS1,0.0
S=C1CN=C(Cl)C1,2.6 ± 0.5
C/C(Cl)=N\C=C=S,25.8 ± 0.5
C=C(Cl)N1CC1=S,42.3 ± 0.5

---

isomer,energy
OC1=CC=C(Cl)C1,0.0
C/C(Cl)=C\C=C=O,8.1 ± 0.5
CC1(Cl)C=CC1=O,11.1 ± 0.5
C=C(Cl)/C=C\C=O,12.7 ± 0.5
C=C(Cl)C1CC1=O,32.2 ± 0.5

---

isomer,energy
CS(=O)c1cc([Si](C)(C)C)no1,0.0
C[Si](C)(C)C1=NOC2(C1)CS2=O,12.3 ± 0.8
[CH2-][S+](O)c1cc([Si](C)(C)C)no1,29.6 ± 0.8

---

isomer,energy
C=C(C)/C=N/C,0.0
C=NCC(=C)C,7.9 ± 0.4
CC1=CN(C)C1,22.6 ± 0.4

---

isomer,energy
C=CCC[C@@H]1C[C@](C)(F)O1,0.0
C=CCCC(O)CC(=C)F,4.6 ± 0.7
C=CCC[C@@H]1[CH-][C@](C)(F)[OH+]1,85.9 ± 0.7

---

isomer,energy
CNCC(N)(N)NC(C)F,0.0
CN[C@@H](N[C@@H](C)F)C(N)N,0.7 ± 0.7
CN[C-](N[C@@H](C)F)[C@@H](N)[NH3+],65.0 ± 0.7